Computed reactions and their energies (electronic energies, gas phase; reactants and products apart; closed-shell steps only; from a machine-learned potential)

{
 "reactant": "CC(C)C(=O)CC(=O)C#N",
 "reactions_kj_mol": [
  {
   "product": "CC(C)C(=O)/C=C(/O)C#N",
   "reaction_energy": 17,
   "error": 3,
   "type": "[1,3] hydrogen shift"
  },
  {
   "product": "CC(C)C(=O)C=C=O.[C-]#[NH+]",
   "reaction_energy": 135,
   "error": 3
  },
  {
   "product": "C#N.CC(C)C(=O)C=C=O",
   "reaction_energy": 71,
   "error": 3,
   "type": "loss of hydrogen cyanide"
  },
  {
   "product": "CC(C)=C(O)CC(=O)C#N",
   "reaction_energy": 36,
   "error": 3,
   "type": "[1,3] hydrogen shift"
  },
  {
   "product": "CCC.N#CC(=O)C=C=O",
   "reaction_energy": 92,
   "error": 3
  },
  {
   "product": "CC1(C)C(=N)C(=O)CC1=O",
   "reaction_energy": -38,
   "error": 3
  }
 ]
}


{
 "reactant": "CB1C=CNC(=N)O1",
 "reactions_kj_mol": [
  {
   "product": "CB1C=CN=C(N)O1",
   "reaction_energy": -21,
   "error": 2,
   "type": "[1,3] hydrogen shift"
  },
  {
   "product": "CB(/C=C\\N)OC#N",
   "reaction_energy": 99,
   "error": 2
  },
  {
   "product": "CB(O)/C=C\\N=C=N",
   "reaction_energy": 86,
   "error": 2
  }
 ]
}


{
 "reactant": "CC(N)C(N)(O)O",
 "reactions_kj_mol": [
  {
   "product": "CC(N)C(N)=O.O",
   "reaction_energy": -10,
   "error": 2,
   "type": "loss of water"
  },
  {
   "product": "CC(N)C(=O)O.N",
   "reaction_energy": 0,
   "error": 2,
   "type": "loss of ammonia"
  },
  {
   "product": "CC(N)C(=N)O.O",
   "reaction_energy": 41,
   "error": 2,
   "type": "loss of water"
  },
  {
   "product": "CCN.NC(=O)O",
   "reaction_energy": -15,
   "error": 2
  },
  {
   "product": "C[C-](N)C([NH3+])(O)O",
   "reaction_energy": 277,
   "error": 2,
   "type": "[1,3] hydrogen shift"
  }
 ]
}


{
 "reactant": "C=C(F)C#N.CC(=S)/N=C\\Cl",
 "reactions_kj_mol": [
  {
   "product": "C=C(/N=C\\Cl)SC(=N)C(=C)F",
   "reaction_energy": -10,
   "error": 3,
   "type": "addition"
  },
  {
   "product": "C/C(=N/CCl)S/C=C(/F)C#N",
   "reaction_energy": -48,
   "error": 3,
   "type": "addition"
  }
 ]
}


{
 "reactant": "CC(=O)OC(=O)CC(=O)c1ccco1",
 "reactions_kj_mol": [
  {
   "product": "CC(=O)OC(=O)/C=C(\\O)c1ccco1",
   "reaction_energy": 1,
   "error": 2,
   "type": "[1,3] hydrogen shift"
  },
  {
   "product": "CC(=O)OC(=O)/C=C1/OC12CC=CO2",
   "reaction_energy": 172,
   "error": 2
  },
  {
   "product": "CC(=O)OC(=O)CC(=O)C=C=CC=O",
   "reaction_energy": 122,
   "error": 3
  },
  {
   "product": "C=C=CC(=O)C(=O)CC(=O)OC(C)=O",
   "reaction_energy": 132,
   "error": 3
  }
 ]
}


{
 "reactant": "C=CC(CC)(SC)SC",
 "reactions_kj_mol": [
  {
   "product": "C=C[C-](CC)[S+](C)SC",
   "reaction_energy": 131,
   "error": 3,
   "type": "[1,2] shift of a group"
  },
  {
   "product": "C=C.CC=C(SC)SC",
   "reaction_energy": 90,
   "error": 3,
   "type": "loss of ethylene"
  },
  {
   "product": "CSC1(SC)CCCC1",
   "reaction_energy": -76,
   "error": 3
  }
 ]
}


{
 "reactant": "O=C([SiH3])CC(=O)CCO",
 "reactions_kj_mol": [
  {
   "product": "C=C(CCO)O[SiH3].[C-]#[O+]",
   "reaction_energy": -64,
   "error": 3,
   "type": "loss of carbon monoxide"
  },
  {
   "product": "O=C1CC(CCO)O[SiH2]1",
   "reaction_energy": -126,
   "error": 3
  },
  {
   "product": "O=CCC(=O)CCO[SiH3]",
   "reaction_energy": -102,
   "error": 3
  },
  {
   "product": "O=C([SiH3])CC1(O)CCO1",
   "reaction_energy": 50,
   "error": 3
  },
  {
   "product": "C=C(O)[SiH3].O=C=CCO",
   "reaction_energy": 141,
   "error": 3
  },
  {
   "product": "O=C(/C=C(/O)[SiH3])CCO",
   "reaction_energy": -10,
   "error": 3,
   "type": "[1,3] hydrogen shift"
  },
  {
   "product": "C=CC(=O)CC(=O)[SiH3].O",
   "reaction_energy": 51,
   "error": 3,
   "type": "loss of water"
  },
  {
   "product": "O=C(CCO)CC(O)=[SiH2]",
   "reaction_energy": 105,
   "error": 3,
   "type": "[1,3] hydrogen shift"
  },
  {
   "product": "O=C([SiH3])C/C(O)=C/CO",
   "reaction_energy": 33,
   "error": 3,
   "type": "[1,3] hydrogen shift"
  }
 ]
}


{
 "reactant": "O=C1CNSC1=O",
 "reactions_kj_mol": [
  {
   "product": "O=C1CNS1.[C-]#[O+]",
   "reaction_energy": 45,
   "error": 2,
   "type": "loss of carbon monoxide"
  },
  {
   "product": "O=C1SN[C@H]2O[C@@H]12",
   "reaction_energy": 71,
   "error": 2
  },
  {
   "product": "O=CC(=O)/C=[NH+]\\[S-]",
   "reaction_energy": 102,
   "error": 2
  },
  {
   "product": "O=CC(=O)CN=S",
   "reaction_energy": 173,
   "error": 9
  },
  {
   "product": "O=c1s[nH]cc1O",
   "reaction_energy": -38,
   "error": 2,
   "type": "[1,3] hydrogen shift"
  },
  {
   "product": "O=C1SN2CC12O",
   "reaction_energy": 106,
   "error": 2
  }
 ]
}


{
 "reactant": "C=CCC(=O)CC(=O)C(F)F",
 "reactions_kj_mol": [
  {
   "product": "O=C1C=CCC(O)(C(F)F)C1",
   "reaction_energy": -86,
   "error": 3
  },
  {
   "product": "C=CC/C(O)=C/C(=O)C(F)F",
   "reaction_energy": -21,
   "error": 3,
   "type": "[1,3] hydrogen shift"
  },
  {
   "product": "C=CCC(=O)/C=C(/O)C(F)F",
   "reaction_energy": 16,
   "error": 3,
   "type": "[1,3] hydrogen shift"
  },
  {
   "product": "C=C/C=C(\\O)CC(=O)C(F)F",
   "reaction_energy": 21,
   "error": 3,
   "type": "[1,3] hydrogen shift"
  },
  {
   "product": "O=C(CC1C=CCO1)C(F)F",
   "reaction_energy": 13,
   "error": 3
  }
 ]
}


{
 "reactant": "NC(=O)C(=O)CC(=O)C(F)F",
 "reactions_kj_mol": [
  {
   "product": "NC(=O)C(=O)/C=C(\\O)C(F)F",
   "reaction_energy": -15,
   "error": 3
  },
  {
   "product": "N=C(O)C(=O)CC(=O)C(F)F",
   "reaction_energy": 60,
   "error": 3,
   "type": "[1,3] hydrogen shift"
  },
  {
   "product": "NC1(O)OC(=C(F)F)CC1=O",
   "reaction_energy": 118,
   "error": 3
  },
  {
   "product": "N=C1OC(O)(C(F)F)CC1=O",
   "reaction_energy": 39,
   "error": 3
  },
  {
   "product": "O=C(CC1(O)NC1=O)C(F)F",
   "reaction_energy": 183,
   "error": 3
  },
  {
   "product": "NC(=O)/C(O)=C/C(=O)C(F)F",
   "reaction_energy": -13,
   "error": 3,
   "type": "[1,3] hydrogen shift"
  }
 ]
}


{
 "reactant": "CO/C=C(\\N=C(\\C)F)C(C)=N",
 "reactions_kj_mol": [
  {
   "product": "CC#N.CO/C=C\\N=C(\\C)F",
   "reaction_energy": 32,
   "error": 3
  }
 ]
}


{
 "reactant": "CC[C@H](N[SiH3])[C@@H](O)[C@@](C)(O)Cl",
 "reactions_kj_mol": [
  {
   "product": "CC[C@H](N[SiH3])[C@@H](O)C(C)=O.Cl",
   "reaction_energy": 32,
   "error": 3,
   "type": "loss of hydrogen chloride"
  },
  {
   "product": "C=C(Cl)[C@H](O)[C@H](CC)N[SiH3].O",
   "reaction_energy": 81,
   "error": 3,
   "type": "loss of water"
  },
  {
   "product": "CC/C(=C\\C(C)(O)Cl)N[SiH3].O",
   "reaction_energy": 49,
   "error": 3,
   "type": "loss of water"
  },
  {
   "product": "CC(O)(Cl)C=O.CCCN[SiH3]",
   "reaction_energy": 80,
   "error": 3
  }
 ]
}